Easiest reactions found, calculated (gas phase, no zero-point energy; products apart; closed-shell steps only)

Reactions of COC(O)O/N=N/N
* COC=O.NNN=O, activation energy 26 ± 1 kcal/mol, ΔE = 5 ± 1 kcal/mol
* COC(O)ONN=N, activation energy 52 ± 1 kcal/mol, ΔE = 11 ± 1 kcal/mol


Reactions of CN1[C@@H]2C=C[C@H]1CC2
* C=C.Cn1cccc1, activation energy 33 ± 1 kcal/mol, ΔE = 5 ± 1 kcal/mol
* CN1[C@@H]2C=CCC[C@@H]21, activation energy 56 ± 2 kcal/mol, ΔE = 7 ± 1 kcal/mol
* C=NC1CC=CCC1, activation energy 62 ± 1 kcal/mol, ΔE = -7 ± 1 kcal/mol
* C=CC1CC=CN1C, activation energy 74 ± 1 kcal/mol, ΔE = 4 ± 1 kcal/mol


Reactions of C=CN1C(=C)[BH2-][NH2+]C1=C
* C=C1[BH2-]NC(=C)/[N+]1=C\C, activation energy 49 ± 1 kcal/mol, ΔE = 12 ± 1 kcal/mol
* C=C[NH+]1C(=C)[BH2-]NC1=C, activation energy 57 ± 1 kcal/mol, ΔE = 23 ± 1 kcal/mol
* C=CN1C(=C)[BH2-][NH+]=C1C, activation energy 60 ± 1 kcal/mol, ΔE = -19 ± 1 kcal/mol
* C=CN(C=C)C(=C)BN, activation energy 72 ± 1 kcal/mol, ΔE = -21 ± 1 kcal/mol


Reactions of CC(C)C[C@@H]1CO[C@H]1C
* C/C=C/CC(C)C.C=O, activation energy 65 ± 1 kcal/mol, ΔE = 12 ± 1 kcal/mol
* CC(C)C[C-]1C[OH+]C1C, activation energy 88 ± 1 kcal/mol, ΔE = 85 ± 1 kcal/mol
* C/C=C(/CO)CC(C)C, activation energy 89 ± 1 kcal/mol, ΔE = -8 ± 1 kcal/mol